Calculated barriers (gas phase, no zero-point energy; machine-learned potential)

Reactions of CC/C(Br)=C(/C)C(C)CN
→ C/C=C(\C)C(Br)CC.C=N: barrier 51.3 ± 0.7 kcal/mol
→ Br.CC=C=C(C)C(C)CN: barrier 59.4 ± 0.7 kcal/mol
→ C=C(C)/C(C)=C(/Br)CC.N: barrier 70.4 ± 0.7 kcal/mol
→ C=N.CC/C(C)=C(/Br)CC: barrier 106.4 ± 0.7 kcal/mol
→ CC/C(Br)=C(/C)C(N)CC: barrier 115.4 ± 0.7 kcal/mol

Reactions of C=C1[C]N=CC1
→ C1=NC2=C(C1)C2: barrier 15.7 ± 2.0 kcal/mol
→ C=C=C=NC=C: barrier 22.2 ± 2.0 kcal/mol

Reactions of CC(=O)C([O-])CC#N
→ CC([O-])(C=O)CC#N: barrier 12.9 ± 0.6 kcal/mol
→ C=C([O-])C(O)CC#N: barrier 18.3 ± 0.6 kcal/mol
→ CC(=O)C(O)[CH-]C#N: barrier 28.2 ± 0.6 kcal/mol
→ C=C([O-])C=O.CC#N: barrier 29.4 ± 0.6 kcal/mol
→ CC(=O)C1CO1.[C-]#N: barrier 41.4 ± 0.6 kcal/mol
→ C/C([O-])=C(\O)CC#N: barrier 44.9 ± 0.6 kcal/mol

Reactions of C/N=C(\NC)OC(C)=S
→ C=C([S-])O/C(NC)=[NH+]/C: barrier 26.0 ± 0.7 kcal/mol
→ C.C=NC(=N)OC(C)=S: barrier 77.6 ± 0.6 kcal/mol